Computed reactions and barriers (electronic energies, gas phase; reactants and products apart; closed-shell steps only; machine-learned potential)

B[SiH2]C(=[CH2:3])[CH3:4].C1CC2(S1)[CH:1]=[N:2]2>>B[SiH2]C([CH2:3][N:2]1C2(CCS2)[CH2:1]1)=[CH2:4]
broken C4-H5; formed C1-H5, N2-C3
ΔE = -102 ± 3 kJ/mol; barrier 129 ± 3 kJ/mol

CC1[PH:1][S:2][N:3]1C>>CC1[PH:1](=[S:2])[N:3]1C
broken S2-N3; formed P1-N3
ΔE = -49 ± 2 kJ/mol; barrier 157 ± 9 kJ/mol

C[CH:1]1[PH:2][S:3][N:4]1C>>C/[CH:1]=[N+:4](/C)[PH:2][S-:3]
broken C1-P2, S3-N4; formed P2-N4
ΔE = -42 ± 2 kJ/mol; barrier 160 ± 9 kJ/mol

CC1[PH:1]S[N:2]1C>>CC1[P-:1]S[NH+:2]1C
broken P1-H3; formed N2-H3
ΔE = 120 ± 2 kJ/mol; barrier 177 ± 2 kJ/mol

C[CH:1]1[PH:2][S:3][N:4]1C>>C/[CH:1]=[N+:4](\C)[PH:2][S-:3]
broken C1-P2, S3-N4; formed P2-N4
ΔE = -42 ± 2 kJ/mol; barrier 182 ± 9 kJ/mol

C[CH:1]1PS[N:2]1C>>C/[CH:1]=[PH+]/S[N-:2]C
broken C1-N2
ΔE = 208 ± 9 kJ/mol; barrier 219 ± 9 kJ/mol

Cl/C=C1\C[CH:2]([NH2:1])[NH:3]C1>>Cl/C=C1\C[CH:2]=[N:3]C1.[NH3:1]
broken N1-C2, N3-H4; formed N1-H4
ΔE = 39 ± 2 kJ/mol; barrier 241 ± 2 kJ/mol

Cl/[CH:4]=C1/CN[CH:2]([NH2:1])[CH2:3]1>>Cl[CH2:4]C(CN[CH:2]=[NH:1])=[CH2:3]
broken N1-H5, C2-C3; formed C4-H5
ΔE = 12 ± 2 kJ/mol; barrier 242 ± 2 kJ/mol

Cl/[CH:3]=C1\C[CH:2]([NH2:1])[NH:5][CH2:4]1>>Cl[CH:3](C(C[CH:2]=[NH:5])=[CH2:4])[NH2:1]
broken N1-C2, C4-N5; formed N1-C3
ΔE = 29 ± 2 kJ/mol; barrier 280 ± 2 kJ/mol

N[CH:1]1C/C(=[CH:2]\Cl)[CH2:3][NH:4]1>>N[C:1](CC([CH2:2]Cl)=[CH2:3])=[NH:4]
broken C1-H5, C3-N4; formed C2-H5
ΔE = -22 ± 2 kJ/mol; barrier 295 ± 2 kJ/mol

Cl/C=C1\C[CH:2]([NH2:1])[NH:3]C1>>Cl/C=C(\C[CH:2]=[NH:1])C[NH2:3]
broken N1-H4, C2-N3; formed N3-H4
ΔE = 40 ± 2 kJ/mol; barrier 298 ± 2 kJ/mol

NC1C/[C:1](=[CH:2]\[Cl:3])[CH2:4]N1>>NC1C[C:1]([Cl:3])=[CH:2][CH2:4]N1
broken C1-C4, C2-Cl3; formed C1-Cl3, C2-C4
ΔE = -21 ± 2 kJ/mol; barrier 362 ± 3 kJ/mol